Calculated reactions, lowest barriers found (gas phase, no zero-point energy; reactants and products apart; machine-learned potential)

C=C1CCC(N)(C#N)S1
→ CC(=S)CCC(=N)C#N: Ea = 180 ± 3 kJ/mol   ΔE = 36 ± 3 kJ/mol
→ C=C(S)CCC(=N)C#N: Ea = 197 ± 9 kJ/mol   ΔE = 62 ± 3 kJ/mol
→ NC1=C=NCC(=S)CC1: Ea = 227 ± 3 kJ/mol   ΔE = 178 ± 3 kJ/mol
→ C=CC(=C)SC(N)=C=N: Ea = 345 ± 3 kJ/mol   ΔE = 195 ± 3 kJ/mol
→ C=C=CCC(N)(S)C#N: Ea = 384 ± 3 kJ/mol   ΔE = 142 ± 3 kJ/mol
O=N[Si@@]1(S)SC[C@H]2P[C@@H]21
→ ON1S[Si@@]12SC[C@H]1P[C@@H]12: Ea = 128 ± 9 kJ/mol   ΔE = 39 ± 9 kJ/mol
→ O=N[Si](=S)[C@H]1P[C@@H]1CS: Ea = 130 ± 9 kJ/mol   ΔE = 47 ± 9 kJ/mol
→ O=N[Si](=S)SCC1CP1: Ea = 154 ± 9 kJ/mol   ΔE = -13 ± 9 kJ/mol
FC1(CS)CO1.FC1=CC1
→ C=C(F)CSCC1(F)CO1: Ea = 102 ± 3 kJ/mol   ΔE = -261 ± 3 kJ/mol
→ FC1(CSC2(F)CC2)CO1: Ea = 157 ± 3 kJ/mol   ΔE = -225 ± 3 kJ/mol
C=C1CC(Br)B(C)O1
→ C=CC(=C)OB(C)Br: Ea = 180 ± 2 kJ/mol   ΔE = -18 ± 2 kJ/mol
→ C=C1CC(C)B(Br)O1: Ea = 199 ± 2 kJ/mol   ΔE = -72 ± 2 kJ/mol
→ C=C(/C=C/Br)OBC: Ea = 299 ± 2 kJ/mol   ΔE = 118 ± 2 kJ/mol
→ C[B-]1=C(Br)CC(C)=[O+]1: Ea = 333 ± 2 kJ/mol   ΔE = 160 ± 2 kJ/mol
→ C#CCC(Br)B(C)O: Ea = 353 ± 2 kJ/mol   ΔE = 96 ± 2 kJ/mol
→ C=C=CC(Br)B(C)O: Ea = 392 ± 2 kJ/mol   ΔE = 91 ± 2 kJ/mol
CC(=C=CO)C(O)C(C)C
→ CC#CCO.CC(C)C=O: Ea = 191 ± 2 kJ/mol   ΔE = 72 ± 2 kJ/mol
→ CC(C)[C@@H]1O[C@]1(C)/C=C\O: Ea = 199 ± 2 kJ/mol   ΔE = -48 ± 2 kJ/mol
→ C#C/C(C)=C(\O)C(C)C.O: Ea = 300 ± 2 kJ/mol   ΔE = 21 ± 2 kJ/mol
→ CC(=C=CO)C=C(C)C.O: Ea = 315 ± 2 kJ/mol   ΔE = 46 ± 2 kJ/mol
→ C.CC(C)C(O)C#CC=O: Ea = 351 ± 2 kJ/mol   ΔE = 69 ± 2 kJ/mol
→ CC(C)C=O.CC=C=CO: Ea = 359 ± 2 kJ/mol   ΔE = 70 ± 2 kJ/mol
→ CC(=C=CO)C=O.CCC: Ea = 384 ± 2 kJ/mol   ΔE = 53 ± 2 kJ/mol
CC1=CC=CCO1
→ C=C/C=C\C(C)=O: Ea = 102 ± 1 kJ/mol   ΔE = 3 ± 1 kJ/mol
→ CC1C=CC=CO1: Ea = 203 ± 1 kJ/mol   ΔE = 7 ± 1 kJ/mol
→ C[C@@]12C[C@@H]1C=CO2: Ea = 229 ± 1 kJ/mol   ΔE = 53 ± 1 kJ/mol
→ C=C1C=CCCO1: Ea = 297 ± 1 kJ/mol   ΔE = 7 ± 1 kJ/mol
→ C[C@@]12C=CC[C@@H]1O2: Ea = 311 ± 1 kJ/mol   ΔE = 45 ± 1 kJ/mol
CC[C@@H]1CN[C@](C)(N)SC1
→ CCC(CS)CNC(C)=N: Ea = 122 ± 3 kJ/mol   ΔE = 14 ± 3 kJ/mol
→ CCC(CN)CSC(C)=N: Ea = 245 ± 3 kJ/mol   ΔE = 47 ± 3 kJ/mol
→ CC[C@@H]1CN[C@](C)(SN)C1: Ea = 309 ± 3 kJ/mol   ΔE = 35 ± 3 kJ/mol
→ C=C1NCC(CC)CS1.N: Ea = 324 ± 3 kJ/mol   ΔE = 80 ± 3 kJ/mol
→ C.CCC1CN=C(N)SC1: Ea = 369 ± 3 kJ/mol   ΔE = 26 ± 3 kJ/mol
→ C=NC(C)(N)SCCCC: Ea = 456 ± 3 kJ/mol   ΔE = 85 ± 3 kJ/mol
C=C=C(C)S/N=C(/C)O
→ C=C=C(C)[SH+]/N=C(/C)[O-]: Ea = 92 ± 3 kJ/mol   ΔE = 85 ± 3 kJ/mol
→ C.C=C=C(C)SN=C=O: Ea = 368 ± 3 kJ/mol   ΔE = 37 ± 3 kJ/mol